Easiest reactions found, calculated (electronic energies, gas phase; relative to separate molecules; ±0.9 kcal/mol)

reaction, barrier, reaction energy (kcal/mol)
C/C(=C/C(=C=O)SN)OBr>>CC(=O)/C=C(/SN)C(=O)Br  0.5  -47.7
C/C=C(\F)N=O.CCCP1N=NS1>>C=CC(F)(N=O)N1NSP1CCC  36.0  0.4
C/C=C(\F)N=O.CCCP1N=NS1>>CC(CCCP1N=NS1)/C(F)=N\O  43.4  -37.4
C/C=C(\F)N=O.CCCP1N=NS1>>CC/C(F)=N\OCCCP1N=NS1  52.9  -30.1